Isomers, calculated energies in kJ/mol (electronic energies, gas phase; best shapes found)

| isomer | energy |
|---|---|
| C=CCCCC#N | 0 |
| N#CCC1CCC1 | 14 ± 2 |
| [C-]#[N+]CC1CCC1 | 109 ± 2 |
| C1CC(C2=NC2)C1 | 184 ± 2 |
| C1=NC1C1CCC1 | 203 ± 2 |

| isomer | energy |
|---|---|
| N#CCc1ccc(C(F)(F)F)cc1 | 0 |
| FC(F)(F)c1ccc2c(c1)C=NC2 | 3 ± 4 |
| [C-]#[N+]Cc1ccc(C(F)(F)F)cc1 | 96 ± 4 |
| C=C1C=CC(C#N)(C(F)(F)F)C=C1 | 134 ± 4 |
| C=C1C=CC(C(F)(F)F)=CC1C#N | 135 ± 4 |
| FC(F)(F)c1ccc(C2C=N2)cc1 | 170 ± 4 |

| isomer | energy |
|---|---|
| COCC1(C(=O)Br)CC1 | 0 |
| COCC1=C(Br)OCC1 | 27 ± 3 |
| COCC1C[CH-][O+]=C1Br | 219 ± 9 |
| COCC1=C(Br)[OH+]C[CH-]1 | 317 ± 3 |

| isomer | energy |
|---|---|
| SC(Cl)Cc1ccc(Cl)cc1 | 0 |
| ClC1=CC[C@@]2(C=C1)C[C@@H](Cl)S2 | 118 ± 3 |
| ClC1=CC[C@@]2(C=C1)C[C@H](Cl)S2 | 119 ± 3 |
| S[C@@]1(Cl)C[C@]12C=C[C@@H](Cl)C=C2 | 168 ± 3 |

| isomer | energy |
|---|---|
| O=NOCC(Cl)Cl | 0 |
| O=[N+]([O-])CC(Cl)Cl | 0 |
| O=[N+]([O-])C(Cl)CCl | 3 ± 2 |
| [O-]/[N+](O)=C\C(Cl)Cl | 54 ± 2 |
| [O-]/[N+](O)=C/C(Cl)Cl | 61 ± 2 |

| isomer | energy |
|---|---|
| FC(=S)C(Br)CC#CBr | 0 |
| F[C@@H]1SC(Br)=C=C[C@H]1Br | 13 ± 3 |
| C=C=C(Br)S/C(F)=C/Br | 27 ± 3 |
| F/C(S)=C(\Br)CC#CBr | 42 ± 3 |

| isomer | energy |
|---|---|
| ClC12COC=CC1=CO2 | 0 |
| C#C[C@@H]1CO[C@@]1(Cl)C=O | 41 ± 3 |
| C=C(Cl)OCC#CC=O | 52 ± 3 |
| ClC12COC=C=C1CO2 | 154 ± 3 |

| isomer | energy |
|---|---|
| OC(F)C1(Br)C=C1 | 0 |
| O[C@@H](F)C1=C[C@@H]1Br | 8 ± 2 |
| F[C@@H]1O[C@]12C[C@@H]2Br | 24 ± 2 |

| isomer | energy |
|---|---|
| C=CC(=C)C(=O)CCOCO | 0 |
| O=C(CCOCO)C1=CCC1 | 16 ± 2 |
| O=C1C(COCO)C12CCC2 | 124 ± 2 |

| isomer | energy |
|---|---|
| O=C1C[C@@H]2C[C@]2(C(=O)Cl)S1 | 0 |
| O=C1CC2COC(Cl)=C2S1 | 32 ± 3 |
| C=C1OC2(Cl)OCC=C2S1 | 121 ± 3 |
| O=C=C[C@@H]1CO[C@@H](Cl)C1=S | 135 ± 3 |
| O=C=CC1COC(Cl)=C1S | 141 ± 3 |